Computed reactions, easiest found (electronic energies, gas phase; products apart; closed-shell steps only)

Fc1ccc(C2CCN=N2)cc1
1. C1=NN=CC1.Fc1ccccc1; ΔE = 0.75 ± 0.04 eV   Ea = 2.87 ± 0.04 eV
2. Fc1ccc(C2CC=[NH+][N-]2)cc1; ΔE = 0.95 ± 0.04 eV   Ea = 2.90 ± 0.04 eV  ([1,2] hydrogen shift)
3. FC1=CC=C2[C@H](C1)N1N=CC[C@H]21; ΔE = 1.87 ± 0.04 eV   Ea = 4.28 ± 0.04 eV
CC(CF)C[SiH2]N
1. CC(CN)C[SiH2]F; ΔE = -1.03 ± 0.02 eV   Ea = 2.68 ± 0.03 eV
2. CC(C)C[SiH](N)F; ΔE = -2.50 ± 0.02 eV   Ea = 2.74 ± 0.02 eV
3. C=C(C)C[SiH2]N.F; ΔE = 0.45 ± 0.02 eV   Ea = 2.81 ± 0.02 eV  (loss of hydrogen fluoride)
4. CC([CH-][SiH2][NH3+])CF; ΔE = 2.32 ± 0.02 eV   Ea = 2.86 ± 0.02 eV  ([1,3] hydrogen shift)
5. CC1CC1.N[SiH2]F; ΔE = -0.79 ± 0.02 eV   Ea = 3.00 ± 0.02 eV
6. N[Si@@H]1C[C@H](CF)C1.[H][H]; ΔE = 1.21 ± 0.02 eV   Ea = 3.42 ± 0.02 eV  (loss of hydrogen)
7. C=C(C)CF.N[SiH3]; ΔE = 1.40 ± 0.02 eV   Ea = 3.43 ± 0.02 eV
8. CC(C)CF.N=[SiH2]; ΔE = 2.23 ± 0.02 eV   Ea = 3.61 ± 0.02 eV
C=C(P)C1(N)NO1
1. C=C(P)C(=O)NN; ΔE = -1.71 ± 0.02 eV   Ea = 1.95 ± 0.09 eV
2. C=C(P)/C(N)=N\O; ΔE = -0.68 ± 0.02 eV   Ea = 2.31 ± 0.02 eV
3. C=C(P)C(=N)NO; ΔE = -0.52 ± 0.02 eV   Ea = 2.64 ± 0.02 eV